Easiest calculated reactions found for C=C(C)CCBr, by partner (gas phase, no zero-point energy; relative to the pair in contact; products in contact; from a machine-learned potential, ±0.6 kcal/mol)

barrier and reaction energy in kcal/mol
cyanide → C=C(C)CCC#N.[Br-]   10.6   -43.3
bromide → Br.C=CC(=C)C.[Br-]   28.5   18.0
methaniminium → C=C(CC[NH3+])CCBr   3.0   -24.6
acetaldehyde enolate → C=COCCC(=C)C.[Br-]   12.6   -30.2
methanethiolate → C=C(C)CCSC.[Br-]   7.8   -33.4